Calculated reaction path (gas phase, no zero-point energy; from a machine-learned potential, ±0.6 kcal/mol)

C=C[C@@H](S)[C@@](C)(O)CC → C/C=C(\S)C(C)(O)CC

Reactant (Å):
C 2.4 0.9 1.6
C 1.6 -0.0 1.2
C 0.1 -0.1 1.4
S -0.6 1.4 2.2
C -0.6 -0.5 0.1
C -0.2 -1.9 -0.4
O -2.0 -0.6 0.4
C -0.4 0.6 -1.0
C -1.1 0.2 -2.3
H 3.5 0.8 1.4
H 2.1 1.8 2.1
H 2.0 -0.9 0.7
H -0.1 -0.9 2.1
H -0.1 2.3 1.3
H 0.8 -1.9 -0.8
H -0.9 -2.2 -1.1
H -0.2 -2.5 0.5
H -2.3 0.2 0.8
H 0.7 0.7 -1.2
H -0.8 1.5 -0.7
H -0.7 -0.7 -2.8
H -2.2 0.0 -2.2
H -1.0 1.1 -3.0

Transition state (Å), 51.0 kcal/mol above it:
C 2.1 1.3 1.6
C 1.5 0.1 1.2
C 0.1 -0.0 1.3
S -0.6 1.4 2.1
C -0.7 -0.5 0.1
C -0.3 -1.9 -0.3
O -2.1 -0.6 0.3
C -0.4 0.4 -1.1
C -1.1 0.1 -2.4
H 3.1 1.6 1.2
H 2.0 1.5 2.7
H 2.0 -0.6 0.5
H -0.1 -0.8 2.1
H 1.1 2.0 1.4
H 0.8 -2.0 -0.6
H -0.9 -2.3 -1.1
H -0.4 -2.6 0.6
H -2.3 0.3 0.8
H 0.7 0.5 -1.3
H -0.7 1.4 -0.8
H -0.8 -0.8 -2.8
H -2.2 0.0 -2.2
H -1.0 0.9 -3.1

Product (Å), at -1.9 kcal/mol:
C 2.6 1.0 1.9
C 1.6 0.3 1.0
C 0.3 0.3 1.0
S -0.6 1.3 2.1
C -0.6 -0.4 -0.1
C 0.1 -1.7 -0.5
O -1.8 -0.8 0.5
C -0.8 0.5 -1.2
C -1.7 -0.0 -2.3
H 3.3 0.3 2.2
H 2.0 1.4 2.8
H 2.1 -0.3 0.2
H -1.3 0.4 2.7
H 3.1 1.8 1.4
H 0.9 -1.6 -1.1
H -0.7 -2.3 -1.1
H 0.3 -2.3 0.3
H -2.3 -0.0 0.8
H 0.2 0.8 -1.6
H -1.3 1.4 -0.8
H -1.2 -0.8 -2.9
H -2.6 -0.4 -1.9
H -1.9 0.7 -3.0

Bond lengths, start to saddle to product (Å; atoms in order): C3-H13 1.09, 1.10, 2.34; S4-H14 1.34, 1.93, 3.73; C1-H14 2.90, 1.25, 1.09; S4-H13 2.31, 2.33, 1.34


CCC(C)(N)N(C)S → CCC(C)=N.CNS

Reactant (Å):
C -1.5 -1.3 -0.2
C -0.7 -0.8 0.9
C 0.2 0.4 0.7
C -0.6 1.6 0.4
N 0.9 0.6 1.9
N 1.2 0.2 -0.5
C 0.7 0.5 -1.8
S 2.2 -1.1 -0.3
H -2.1 -0.5 -0.7
H -2.2 -2.1 0.1
H -0.9 -1.7 -1.0
H -0.0 -1.6 1.3
H -1.3 -0.6 1.8
H -1.2 1.8 1.3
H 0.0 2.5 0.2
H -1.3 1.5 -0.4
H 1.6 1.4 1.8
H 1.5 -0.2 2.1
H 0.3 1.5 -1.9
H -0.0 -0.2 -2.2
H 1.6 0.5 -2.5
H 1.4 -2.1 -0.6

Transition state (Å), 54.8 kcal/mol above it:
C -1.8 -1.4 0.3
C -0.9 -0.9 1.5
C -0.2 0.4 1.1
C -0.9 1.5 0.5
N 1.0 0.6 1.6
N 1.3 0.3 -0.8
C 1.4 0.9 -2.2
S 2.2 -1.1 -0.6
H -2.7 -0.7 0.2
H -2.2 -2.4 0.6
H -1.2 -1.5 -0.6
H -0.2 -1.7 1.7
H -1.5 -0.7 2.4
H -1.6 1.9 1.2
H -0.2 2.3 0.2
H -1.5 1.2 -0.4
H 1.5 0.9 0.7
H 1.4 -0.2 2.0
H 0.9 1.8 -2.2
H 1.0 0.2 -2.9
H 2.5 1.1 -2.5
H 1.4 -2.0 -1.3

Product (Å), at +9.0 kcal/mol:
C -1.7 -1.5 0.6
C -1.0 -0.8 1.8
C -0.3 0.5 1.5
C -1.1 1.6 0.9
N 1.0 0.7 1.6
N 1.2 0.1 -1.5
C 1.7 1.0 -2.6
S 2.1 -1.3 -1.3
H -2.5 -0.8 0.3
H -2.1 -2.4 0.9
H -1.0 -1.6 -0.2
H -0.2 -1.5 2.2
H -1.7 -0.6 2.6
H -2.0 1.7 1.5
H -0.6 2.5 0.9
H -1.5 1.3 -0.1
H 1.3 0.6 -0.6
H 1.4 -0.2 1.9
H 1.2 1.9 -2.6
H 1.5 0.4 -3.5
H 2.8 1.2 -2.5
H 1.1 -2.2 -1.7

Changing bonds at start, saddle and product (Å; atoms numbered as listed): C3-N6 1.50, 2.49, 3.33; N5-H17 1.01, 1.11, 2.18; N6-H17 2.57, 1.63, 1.01